Calculated barriers (gas phase, electronic energies; relative to separate molecules; ±3 kJ/mol)

From C/C(Cl)=C(\S)[SiH2]C(C)Cl
→ C/C(Cl)=C\S[SiH2]C(C)Cl: Ea = 211 kJ/mol
→ C[C@@H](Cl)C(=S)[SiH2][C@H](C)Cl: Ea = 261 kJ/mol  ([1,3] hydrogen shift)


From FC12C=C1S2.O=C1NN=C1F
→ O=C1C(F)=NN1C1C=C(F)S1: Ea = 30 kJ/mol
→ FC1=NN=C1O[C-]1CC(F)=[S+]1: Ea = 130 kJ/mol


From O=C=C1CCC1ONS
→ N=S.O=C=C1CCC1O: Ea = 166 kJ/mol
→ O=C1SNO[C@H]2CC[C@@H]12: Ea = 166 kJ/mol


From C=C/C(=C/C)NC(N)(F)Cl
→ C=C/C(=C/C)NC(=N)F.Cl: Ea = 83 kJ/mol  (loss of hydrogen chloride)
→ C=CC(=C/C)/N=C(\N)Cl.F: Ea = 152 kJ/mol  (loss of hydrogen fluoride)
→ C[C@H]1CC=C1N[C@@](N)(F)Cl: Ea = 184 kJ/mol  (ring closure (ring of 4))
→ C=CC(=N)CC.N=C(F)Cl: Ea = 196 kJ/mol
→ C=C/C(CC)=N/C(=N)F.Cl: Ea = 203 kJ/mol  (loss of hydrogen chloride)